Computed reactions, easiest found (gas phase, electronic energies; reactants and products apart; ±0.7 kcal/mol)

# C[C@H](O)OC[C@](C)(F)Br
- CC(F)(Br)CO.CC=O: activation energy 48.2 kcal/mol, energy change 12.2 kcal/mol
- CC(F)(Br)C=O.CC=O.[H][H]: activation energy 73.5 kcal/mol, energy change 41.9 kcal/mol

# N#CCC=N.c1ccoc1
- N#CC[C@H]1N[C@H]2C=C[C@@H]1O2: activation energy 23.8 kcal/mol, energy change -5.4 kcal/mol
- N=CCC1=N[C@H]2C=C[C@@H]1O2: activation energy 35.4 kcal/mol, energy change 14.0 kcal/mol
- N=CC=C=NC1C=COC1: activation energy 43.8 kcal/mol, energy change 19.1 kcal/mol
- N#CC/C=N\C1C=COC1: activation energy 57.0 kcal/mol, energy change 1.6 kcal/mol
- N=CCC(=N)C1[C]OC=C1: activation energy 84.5 kcal/mol, energy change 50.1 kcal/mol